[1,3] shift of a group, calculated barrier and reaction energy (electronic energies, gas phase; closed-shell steps only; machine-learned potential)

barrier, reaction energy in kJ/mol
[OH+]=CCC(F)(F)F | OC(F)C[C+](F)F | 95 ± 2 | 74 ± 2
CC(=C=COCl)N(C)O | C/C(=C(\Cl)C=O)N(C)O | 124 ± 9 | -260 ± 3
ClC1(C#CBr)C=C1 | ClC1C=C1C#CBr | 128 ± 2 | -21 ± 2
CC1=C=NC(=S)PO1 | CC1(C#N)OPC1=S | 143 ± 3 | -137 ± 2
CC1=C([SiH3])ON(CBr)CC1 | CC1(C(=O)[SiH3])CCN1CBr | 149 ± 9 | -68 ± 3
C#CC(Cl)/C(C)=C(/C)O | C#C/C=C(/C)C(C)(O)Cl | 154 ± 3 | -26 ± 3
C=C1NC1CF | N=C1CC1CF | 161 ± 9 | -23 ± 2
CC(O)(Cl)C(F)=C=O | C/C(Cl)=C(/F)C(=O)O | 173 ± 2 | -132 ± 2
CC(C)CC=[OH+] | C[CH+]CC(C)O | 182 ± 1 | 76 ± 1
O=C=C1CC1(O)F | O=C1C/C1=C(\O)F | 187 ± 9 | 31 ± 2
CC=C=CN1CC1 | C/C=C1/C=NCC1 | 195 ± 9 | -221 ± 2
CC#CN(O)CS | CC(O)=C=NCS | 202 ± 9 | -172 ± 2
O=C=C1CC1(O)F | O=C(F)C1=C(O)C1 | 203 ± 2 | -10 ± 2
[OH+]=CCC(F)F | C=C[OH+]C(F)F | 226 ± 2 | 108 ± 2
COC1=NCCCO1 | CN1CCCOC1=O | 242 ± 2 | -79 ± 2
C=C(C=O)C(C)S | C/C=C(\C=O)CS | 242 ± 9 | 0 ± 2
C=C(OC)OCSC | CCC(=O)OCSC | 286 ± 2 | -160 ± 2
C/C(S)=C(\F)NBS | CC(S)(BS)C(=N)F | 289 ± 2 | 74 ± 2
C/C=C(/OCC)SNC | CCC(C)C(=O)SNC | 298 ± 9 | -123 ± 3
CN(CBr)C(=O)F | CO/C(F)=N/CBr | 341 ± 2 | 105 ± 2
C/C=C/C1=CCC(F)O1 | C[C@H]1C=C=CC[C@@H](F)O1 | 367 ± 3 | 148 ± 3
CBN(C)C(C)(C)C=O | C[BH-](C=O)[N+](C)=C(C)C | 373 ± 3 | 73 ± 3